Reactions found by calculation (gas phase, electronic energies; products in contact; from a machine-learned potential, ±1.1 kJ/mol)

O=[C:2](C[O+]=[CH2:1])[OH:3]>>[O+]#[C:2]CO[CH2:1][OH:3]
broken C2-O3; formed C1-O3
Ea = 37 kJ/mol, reaction energy 13 kJ/mol

C=[O+:1][CH2:2]C(O)=[O:3]>>C=[O:1].[OH+]=C1[CH2:2][O:3]1
broken O1-C2; formed C2-O3
Ea = 182 kJ/mol, reaction energy 144 kJ/mol

OC([CH2:3][O+:2]=[CH2:1])=[O:4]>>OC(=[CH2:3])[OH+:4][CH:1]=[O:2]
broken C1-H5, O2-C3; formed C1-O4, O4-H5
Ea = 201 kJ/mol, reaction energy 62 kJ/mol

C=[O+][CH2:1]C(O)=[O:2]>>C=[O+][CH:1]=C(O)[OH:2]
broken C1-H3; formed O2-H3
Ea = 250 kJ/mol, reaction energy 48 kJ/mol